Computed reactions and barriers (gas phase, electronic energies; products apart; machine-learned potential, ±0.6 kcal/mol)

reactant: CPC1=[N:4]N([CH:2]=[CH2:1])C[NH:3]1
product: CPC1=[N:3]CN2[CH:2]([CH3:1])[N:4]12
bonds: broken N3–H5; formed C1–H5, C2–N4
reaction energy: 10.6 kcal/mol
barrier: 53.5 kcal/mol

reactant: C=CN1CNC([PH:1]C)=[N:2]1
product: C=CN1CN/C(=[P:1]\C)[NH:2]1
bonds: broken P1–H3; formed N2–H3
reaction energy: 13.6 kcal/mol
barrier: 53.8 kcal/mol

reactant: CPC1=N[N:2](C=[CH2:1])[CH2:3][NH:4]1
product: CP/C(=N/[N:2]=C\[CH3:1])[N:4]=[CH2:3]
bonds: broken N2–C3, N4–H5; formed C1–H5
reaction energy: 12.3 kcal/mol
barrier: 58.0 kcal/mol

reactant: C=CN1C[NH:1]C([PH:2]C)=N1
product: C=CN1C[NH2+:1]/C(=[P:2]/C)[N-]1
bonds: broken P2–H3; formed N1–H3
reaction energy: 40.1 kcal/mol
barrier: 59.8 kcal/mol

reactant: CP[C:4]1=N[N:3]([CH:2]=[CH2:1])CN1
product: CP[CH:4]1N=[N:3]CN1.[CH:1]#[CH:2]
bonds: broken C1–H5, C2–N3; formed C4–H5
reaction energy: 46.2 kcal/mol
barrier: 84.3 kcal/mol